Computed barriers and reaction energies (electronic energies, gas phase; reactants and products apart; closed-shell steps only; machine-learned potential, ±0.6 kcal/mol)

C=C(C)C(=O)[SH:1].CNN=[C:3]=[CH2:2] → C=C(C)C(=O)[S:1]/[C:3](=N\NC)[CH3:2] (addition): broken S1–H4; formed S1–C3, H4–C2; energy change -38.5 kcal/mol; Ea = 26.0 kcal/mol

Cl[C:2]1=NC/C(=C/[OH:1])[S:3]1 → Cl/[CH:2]=N/CC(C=[O:1])=[S:3] (rearrangement): broken O1–H4, C2–S3; formed C2–H4; energy change 16.9 kcal/mol; Ea = 69.7 kcal/mol

O/C=[C:1]1/[CH2:2]N=C(Cl)[S:3]1 → O/C=[CH:1]\[CH:2]=N/C(Cl)=[S:3] (rearrangement): broken C1–S3, C2–H4; formed C1–H4; energy change 12.0 kcal/mol; Ea = 82.9 kcal/mol

C=C(C(C)[N:2]=[CH2:1])[SH:3] → C=C1C(C)[NH:2][CH2:1][S:3]1 (rearrangement): broken S3–H4; formed C1–S3, N2–H4; energy change -16.4 kcal/mol; Ea = 29.9 kcal/mol

CC(C(=[CH2:3])[SH:4])[N:2]=[CH2:1] → CC1C(=[S:4])[CH2:3][CH2:1][NH:2]1 (rearrangement): broken S4–H5; formed C1–C3, N2–H5; energy change -16.7 kcal/mol; Ea = 35.3 kcal/mol

C[CH:3](C(S)=[CH2:4])[N:2]=[CH2:1] → C/[CH:3]=C(\S)[CH3:4].[CH:1]#[N:2] (loss of hydrogen cyanide): broken C1–H5, N2–C3; formed C4–H5; energy change 0.6 kcal/mol; Ea = 44.2 kcal/mol

C[CH:2](N=[CH2:1])[C:3](S)=[CH2:4] → C/[CH:2]=N/[CH3:1].S[C:3]#[CH:4] (fragmentation): broken C2–C3, C4–H5; formed C1–H5; energy change 38.2 kcal/mol; Ea = 71.5 kcal/mol

C=C(C(C)[N:2]=[CH2:1])[SH:3] → C=C1C(C)[N:2]([CH3:1])[S:3]1 (rearrangement): broken S3–H4; formed C1–H4, N2–S3; energy change 12.9 kcal/mol; Ea = 82.5 kcal/mol

CC[OH:3].OCCCO[P:1](O)(O)=[O:2] → CC[O:3][P:1](O)(O)(OCCCO)[OH:2] (addition): broken O3–H4; formed P1–O3, O2–H4; energy change 6.5 kcal/mol; Ea = 31.1 kcal/mol

OCC(=[CH2:1])[N:2](C=S)[CH2:3][CH3:4] → OC/C([CH3:1])=[N:2]\C=S.[CH2:3]=[CH2:4] (loss of ethylene): broken N2–C3, C4–H5; formed C1–H5; energy change 25.9 kcal/mol; Ea = 59.7 kcal/mol

C=C(C[OH:1])[N:2](CC)[CH:3]=S → C=C(C[O:1][CH:3]=S)[NH:2]CC (rearrangement): broken O1–H4, N2–C3; formed O1–C3, N2–H4; energy change 5.0 kcal/mol; Ea = 60.4 kcal/mol

C=C(CO)[N:1](C=[S:2])[CH2:3][CH3:4] → C=C(CO)/[N:1]=C\[SH:2].[CH2:3]=[CH2:4] (loss of ethylene): broken N1–C3, C4–H5; formed S2–H5; energy change 33.2 kcal/mol; Ea = 67.3 kcal/mol

CCN(C(=[CH2:1])[CH2:2]O)[CH:3]=[S:4] → CCN1/C(=[CH:2]/O)[CH2:1][S:4][CH2:3]1 (rearrangement): broken C2–H5; formed C1–S4, C3–H5; energy change 3.4 kcal/mol; Ea = 74.7 kcal/mol

CCN(C(=[CH2:1])[CH2:2]O)[CH:3]=[S:4] → CCN1/C(=[CH:2]\O)[CH2:1][S:4][CH2:3]1 (rearrangement): broken C2–H5; formed C1–S4, C3–H5; energy change 0.9 kcal/mol; Ea = 77.0 kcal/mol

C=[C:1](N(C=S)CC)[CH2:2][OH:3] → C=[CH:1]N(C=S)CC.[CH2:2]=[O:3] (loss of formaldehyde): broken C1–C2, O3–H4; formed C1–H4; energy change 18.0 kcal/mol; Ea = 92.8 kcal/mol

C[N:1]1C[C:2]12C(=O)[BH:3][N:4]2Cl → C[N:1]1C/[C:2](=[N:4]\Cl)C(=O)[BH:3]1 (rearrangement): broken N1–C2, B3–N4; formed N1–B3; energy change -43.7 kcal/mol; Ea = 47.0 kcal/mol

C[N:1]1[CH2:2][C:3]12C(=O)B[N:4]2Cl → C/[N:1]=[C:3]1\C(=O)B[N:4](Cl)[CH2:2]1 (rearrangement): broken N1–C2, C3–N4; formed C2–N4; energy change -34.6 kcal/mol; Ea = 47.1 kcal/mol

CN1CC12[C:1](=O)[BH:2][N:3]2[Cl:4] → CN1CC12[C:1](=O)[N:3]2[BH:2][Cl:4] (rearrangement): broken C1–B2, N3–Cl4; formed C1–N3, B2–Cl4; energy change -36.0 kcal/mol; Ea = 50.0 kcal/mol

ClN1[C:3]2(C[N:2]2[CH3:1])C(=[O:4])[BH:5]1 → ClN1[C:3]2(C[N:2]=[CH2:1])C(=[OH+:4])[BH-:5]12 (rearrangement): broken C1–H6, N2–C3; formed C3–B5, O4–H6; energy change 8.1 kcal/mol; Ea = 50.9 kcal/mol

CN1[CH2:1][C:2]12C(=O)[BH:3][N:4]2Cl → CN1[CH2:1][BH:3]C(=O)/[C:2]1=[N:4]/Cl (rearrangement): broken C1–C2, B3–N4; formed C1–B3; energy change -3.9 kcal/mol; Ea = 51.6 kcal/mol